[1,3] hydrogen shift, calculated (electronic energies, gas phase; closed-shell steps only)

(barrier, reaction energy; kJ/mol)
C/C(O)=C/C1CC1 | CC(=O)CC1CC1 | 270 ± 1 | -33 ± 1
CSC(C)(N)[SiH3] | CSC(C)([NH3+])[SiH2-] | 234 ± 2 | 185 ± 2
C/C=C/CC(C)=O | C=C(O)C/C=C/C | 288 ± 1 | 46 ± 1
C/C=C\C(=O)OC | CC=C=C(O)OC | 325 ± 1 | 180 ± 1
C=C=C1NCCCC1=O | C=CC1=NCCCC1=O | 215 ± 3 | -80 ± 3
C=C(C)CC(C)=O | C=C(C)/C=C(/C)O | 286 ± 1 | 27 ± 1
C=C(C)NC(C)=O | C=C(C)/N=C(\C)O | 181 ± 2 | 44 ± 2
CC(=O)/C=C/C=C\N | C=C([O-])C/C=C\C=[NH2+] | 324 ± 3 | 238 ± 9
COC([O-])(F)CBr | COC(O)(F)[CH-]Br | 213 ± 2 | 152 ± 2
C/C(S)=C\B(O)O | CC(=S)CB(O)O | 223 ± 2 | -5 ± 2
CCCCCC/N=C/N | CCCCCCNC=N | 210 ± 3 | 1 ± 3
O=C(CS)N1CC1 | O/C(=C/S)N1CC1 | 274 ± 2 | 76 ± 2
C=C(C)C(O)C(=O)F | C=C(C)/C(O)=C(\O)F | 341 ± 2 | 91 ± 2
OC(=S)[C@@H](F)[C@@H]1N=CP1 | O=C(S)[C@@H](F)[C@@H]1N=CP1 | 123 ± 3 | -16 ± 3
CC(C)=NCC(=O)N=O | C=C(C)NCC(=O)N=O | 283 ± 9 | 10 ± 9
CCC/C(=N\C)N(C)C | CC/C=C(\[N-]C)[NH+](C)C | 280 ± 3 | 187 ± 3
CO/C(C)=C\C(C)=N | C=C(N)/C=C(/C)OC | 278 ± 2 | 12 ± 2
CC(C)=NC(F)CN | C=C(C)NC(F)CN | 279 ± 2 | 1 ± 2
C/C(=C\CO)C(N)=O | C/C(=C\CO)C(=N)O | 187 ± 2 | 44 ± 2
C/C=C\C(=O)O | CC=C=C(O)O | 330 ± 1 | 185 ± 1
C/C(=C\S)C(F)(F)F | CC(C=S)C(F)(F)F | 266 ± 2 | 5 ± 2
C#C[C@@](F)(Cl)[C@@H](CN=N)OC | C#C[C@@](F)(Cl)[C@@H](/C=N/N)OC | 274 ± 3 | -20 ± 3
CC(=O)N/C(C)=C\C(F)(F)F | CC(=O)/N=C(\C)CC(F)(F)F | 275 ± 3 | 14 ± 3
C[Si](C)(C)/C=C/C=C/S | C[Si](C)(C)/C=C/CC=S | 243 ± 3 | 16 ± 3
CC(=O)C/C=C(\C)CC(C)=O | CC(=O)C/C=C(C)/C=C(/C)O | 296 ± 2 | 34 ± 2